Isomers by computed energy, kJ/mol (electronic energies, gas phase; best shapes found; from a machine-learned potential)

C#C/C(=C/O)C(C)=O < C#C/C(C=O)=C(\C)O < C#CC1(CO)CC1=O
0, 1 ± 1, 181 ± 1

CC#C/C(O)=C(\S)C=O < C/C=C1/C(=O)C(=S)C1O < CC=C=C(O)C(=S)C=O
0, 5 ± 3, 28 ± 3

C=C(OCC)C(O)(O)C(=O)Cl < C=C(OCC)[C@]1(O)O[C@]1(O)Cl < C=C(OCC)[C@]1(O)O[C@@]1(O)Cl
0, 95 ± 3, 104 ± 3

CCC#[N+][C-](C#N)CC < C=C/C=N\C(=C=N)CC < CC#C/N=C(\C=N)CC < CC=C=NC(=C=N)CC
0, 13 ± 3, 19 ± 3, 41 ± 3